Isomers by computed energy, eV (gas phase, electronic energies; best shapes found)

C=C(C=S)CN < NCC1=CSC1 < [S-]C=C1C[NH2+]C1
0.00, 0.22 ± 0.02, 1.96 ± 0.02

---

CC/C=C/C(Cl)Cl < ClC(Cl)C1CCC1 < Cl[Cl+][CH-]C1CCC1
0.00, 0.12 ± 0.02, 2.69 ± 0.02

---

C=C1SC(N)P1C < CC(=S)P(C)C=N < C=C(S)P(C)C=N < C=C([S-])P(C)C=[NH2+]
0.00, 0.14 ± 0.02, 0.34 ± 0.02, 0.81 ± 0.02

---

ClCC1(Cl)CCCN1 < N=C(CCl)CCCCl < ClCC1(Cl)C[CH-]C[NH2+]1
0.00, 0.43 ± 0.02, 3.47 ± 0.02

---

CC(=O)C=C=C=O < CC(=C=C=O)C=O < C[C@@]12O[C@@H]1C2=C=O
0.00, 0.02 ± 0.01, 2.48 ± 0.01

---

C=C(C)C(OCN)PO < CC(C=O)(CO)PCN < C[C@@]1(CO)P[C@@H]1OCN < C/C(=C\O)C(P)OCN
0.00, 0.17 ± 0.03, 0.64 ± 0.03, 0.88 ± 0.03